Calculated relative energies of isomers, kJ/mol (electronic energies, gas phase; best shapes found)

CC1=N[C@H](Cl)[C@H](O)C1  0
CC1=N[C@H](Cl)[C@@H](O)C1  4 ± 2
C=C1C[C@H](O)[C@@H](Cl)N1  16 ± 2
C=C(C)NCC(=O)Cl  22 ± 2
C=C(C)NC(Cl)C=O  55 ± 2
C=C1COCC(Cl)N1  63 ± 2
C=C(C)N/C(Cl)=C\O  89 ± 2
CC(C)=[NH+]/C(Cl)=C\[O-]  119 ± 2

C=C1C[C@H](C)[Si@@H]1N  0
C=C(CCC)[SiH]=N  87 ± 2
C[C@H]1C[C@@]2(C)N[Si@@H]12  122 ± 2

C=C1C(=O)CSN=C1O  0
C=C(C(C)=O)C(=O)N=S  144 ± 9
C=C=C1CC(O)=NSO1  175 ± 9
C=C1C(=O)CC1(O)N=S  209 ± 9
C=C([O-])C(=C)C(O)=[N+]=S  260 ± 9

NC(=O)CC(=O)OP(=O)(O)O  0
N/C(O)=C/C(=O)OP(=O)(O)O  22 ± 3
N/C(O)=C\C(=O)OP(=O)(O)O  35 ± 3
N=C(O)CC(=O)OP(=O)(O)O  64 ± 3
N/C([O-])=C/C(=O)O[P+](O)(O)O  114 ± 3